Computed reactions, easiest found (gas phase, no zero-point energy; products apart; closed-shell steps only)

product, barrier, reaction energy (kcal/mol)

Start: CC1=C(C)C(=S)CCC1
C[C@@]12C[C@@H]1CCCC2=S	63.5 ± 2.1	12.8 ± 0.6
CC1=CCCC(S)=C1C	63.6 ± 0.7	6.1 ± 0.6
C=C.C=C(C)C(C)=C=S	78.8 ± 0.6	53.0 ± 0.6
CC/C=C(/C)C(C)=C=S	112.0 ± 0.7	29.0 ± 0.6

Start: C=C[C@@]1(C(=C)O)C[C@@H](C)C1=O
C=C=O.C=CC1=C(O)C(C)C1	39.4 ± 0.4	26.1 ± 0.5